Lowest calculated barriers found (gas phase, electronic energies; reactants and products apart; closed-shell steps only)

{"reactant": "CN1CC(Cl)=N1.O=C=C(O)NO", "reactions_kj_mol": [{"product": "CN1CC(Cl)(C(=O)/C(O)=N\\O)N1", "reaction_energy": -198, "barrier": 72, "error": 4, "type": "addition"}]}

{"reactant": "CC(C)(O)OCC=N", "reactions_kj_mol": [{"product": "CC(C)=O.N=CCO", "reaction_energy": 35, "barrier": 190, "error": 2, "type": "loss of acetone"}, {"product": "CC1(C)OCC(N)O1", "reaction_energy": -46, "barrier": 199, "error": 2}, {"product": "C=C(C)OCC=N.O", "reaction_energy": 81, "barrier": 281, "error": 2, "type": "loss of water"}, {"product": "C.CC(=O)OCC=N", "reaction_energy": -12, "barrier": 341, "error": 3, "type": "loss of methane"}, {"product": "C#N.COC(C)(C)O", "reaction_energy": 43, "barrier": 387, "error": 2, "type": "loss of hydrogen cyanide"}]}

{"reactant": "C=C[C@@H](O)O[C@H]1ON1CC", "reactions_kj_mol": [{"product": "C=CC(O)OC(=O)NCC", "reaction_energy": -330, "barrier": 176, "error": 9}, {"product": "C=C[C@@H](O)O[C@@H](O)/N=C/C", "reaction_energy": -195, "barrier": 194, "error": 3}, {"product": "C=CC=O.CCN1OC1O", "reaction_energy": 22, "barrier": 199, "error": 3}, {"product": "CCN/C=C\\C(O)OC=O", "reaction_energy": -260, "barrier": 214, "error": 3}, {"product": "C=C[C@@H](O)O[C@@H](O)/N=C\\C", "reaction_energy": -182, "barrier": 227, "error": 3}]}

{"reactant": "CCC(=O)/C(N)=N\\C", "reactions_kj_mol": [{"product": "CCC(=O)C(=N)NC", "reaction_energy": -29, "barrier": 195, "error": 2, "type": "[1,3] hydrogen shift"}]}